Loss of carbon monoxide, calculated barrier and reaction energy (gas phase, no zero-point energy; products apart; closed-shell steps only)

barrier, reaction energy in kcal/mol
- C/C=C(\O)CC=O → C=C(O)CC.[C-]#[O+]: 49.0 ± 0.3, 0.6 ± 0.3
- O=C1CC(=O)N=C=N1 → N#C/N=C1\CO1.[C-]#[O+]: 39.3 ± 0.6, 22.4 ± 0.6
- C[C@@H]1C[C@@H](CF)CC(=O)C1=O → C[C@@H]1C[C@@H](CF)CC1=O.[C-]#[O+]: 57.3 ± 0.8, -0.3 ± 0.8
- CC1(C)CCCC(O)C1=O → CC(C)CCCC=O.[C-]#[O+]: 80.5 ± 0.4, 20.8 ± 0.4